Isomers by computed energy, kcal/mol (gas phase, no zero-point energy; best shapes found; machine-learned potential, ±0.6 kcal/mol)

| isomer | energy |
|---|---|
| NC(O)C[N+](=O)[O-] | 0.0 |
| NC(O)CON=O | 1.6 |
| NC(O)/C=[N+](\[O-])O | 11.5 |

| isomer | energy |
|---|---|
| C=C(CCNC)N(N)P | 0.0 |
| C=C(CCNC)N([NH3+])[PH-] | 39.1 |
| C=C([CH-]CNC)[NH+](N)P | 55.5 |

| isomer | energy |
|---|---|
| CCC/N=C/N | 0.0 |
| CCC(N)C=N | 6.1 |
| CC[C@H]1N[C@@H]1N | 19.0 |

| isomer | energy |
|---|---|
| C=C(Cl)/C=C/Cl | 0.0 |
| CC(Cl)=C=CCl | 16.0 |
| CC#CC(Cl)Cl | 18.6 |
| C#CC(C)(Cl)Cl | 20.7 |
| CC1=C(Cl)C1Cl | 27.7 |
| CC1(Cl)C=C1Cl | 30.8 |

| isomer | energy |
|---|---|
| CO/C([SiH3])=C/OC=C=O | 0.0 |
| CO[C@]1([SiH3])C(=O)[C@H]2O[C@H]21 | 0.4 |
| COC(=[SiH2])[C@H]1O[C@H]1C=O | 9.7 |
| C#COC([SiH3])(C=O)OC | 14.6 |

| isomer | energy |
|---|---|
| CC1CN=C(SN)C1 | 0.0 |
| C/N=C1\CCCNS1 | 13.7 |
| C=CC/C(=N\C)SN | 23.5 |
| C=C/C=C(/NC)SN | 24.3 |
| C=N[C@]1(SN)C[C@@H]1C | 32.6 |
| C=CC/C(=N\C)[SH]=N | 66.3 |